Computed activation energies (gas phase, electronic energies; relative to the pair in contact; ±0.5 kcal/mol)

O=C=[CH:1]C[SiH3].[NH4+:2] → [NH3:2].[O+]#C[CH2:1]C[SiH3] (hydrogen transfer between molecules): broken N2–H3; formed C1–H3; barrier 6 kcal/mol